Lowest calculated barriers found (electronic energies, gas phase; reactants and products apart)

**C[C@@H]1CCB(S)[C@H](N)C1**

| product | barrier (kJ/mol) | reaction energy (kJ/mol) | kind |
|---|---|---|---|
| CC[C@@H](C)C[C@@H](N)B=S | 226 ± 3 | 54 ± 3 |  |
| CC[C@@H](C)C[C@H]1NB1S | 287 ± 3 | 94 ± 3 |  |
| CC1CC[B-]2(S)C([NH3+])C12 | 301 ± 3 | 180 ± 3 |  |
| CC(CC=N)CCBS | 404 ± 9 | 100 ± 3 |  |
| CC(C)CCB(S)C=N | 440 ± 3 | 81 ± 3 |  |

**CC1O[SiH2]1.O=C1CCCO1**

| product | barrier (kJ/mol) | reaction energy (kJ/mol) | kind |
|---|---|---|---|
| CC1O[SiH2]OCCCC1=O | 89 ± 3 | -271 ± 3 |  |
| CCO[SiH2]C1CCOC1=O | 199 ± 3 | -191 ± 3 |  |
| CCO[SiH2]C1COC(=O)C1 | 213 ± 3 | -181 ± 3 |  |

**CSN1C[C@@](C)(F)N[C@@H]1C**

| product | barrier (kJ/mol) | reaction energy (kJ/mol) | kind |
|---|---|---|---|
| CSN1CC(C)=NC1C.F | 158 ± 3 | 42 ± 3 | loss of hydrogen fluoride |
| C/C=N/C(C)(F)CNSC | 250 ± 3 | 41 ± 3 |  |
| C=CNC(C)(F)CNSC | 318 ± 3 | 63 ± 3 |  |
| C=C(F)CN(SC)C(C)N | 326 ± 3 | 101 ± 3 |  |
| CSN1CCNC(C)(F)C1 | 445 ± 3 | 5 ± 3 |  |